Easiest reactions found, calculated (electronic energies, gas phase; relative to separate molecules; ±0.03 eV)

# CN(/N=C\F)C1=C(S)C1
* C=C(C=S)N(C)/N=C\F, ΔE -1.35 eV, activation energy 1.73 eV
* CC(=C=S)N(C)/N=C\F, ΔE -1.11 eV, activation energy 2.25 eV


# C1CC2CC2=N1.CPN(O)C=O
* CPN(C=O)OC1=NCCC1C, ΔE -3.12 eV, activation energy 2.21 eV